Calculated reactions, lowest barriers found (gas phase, no zero-point energy; reactants and products apart)

# C=CN(C)C.c1coc(C2CO2)c1

| product | barrier (eV) | reaction energy (eV) |
|---|---|---|
| CN(C)[C@H]1C[C@@]2([C@@H]3CO3)C=C[C@@H]1O2 | 1.26 ± 0.04 | -0.38 ± 0.04 |
| CN(C)[C@H]1CC[C@H](c2ccco2)O1 | 2.09 ± 0.04 | -2.03 ± 0.04 |
| C[C@H]([C@H]1C=CO/C1=C1\CO1)N(C)C | 2.19 ± 0.04 | 0.39 ± 0.04 |
| C[C@H]([C@@H]1C=CO/C1=C1/CO1)N(C)C | 2.33 ± 0.04 | 0.40 ± 0.04 |
| CN(C)CCC1C=CO/C1=C1/CO1 | 2.59 ± 0.04 | 0.40 ± 0.04 |

* * *

# CC(=O)O.N#CCC1CO1

| product | barrier (eV) | reaction energy (eV) |
|---|---|---|
| CC(=O)OC(=N)CC1CO1 | 0.97 ± 0.03 | -0.08 ± 0.03 |
| CC(O)(O)N=C=CC1CO1 | 2.07 ± 0.03 | 1.22 ± 0.03 |
| CC(=O)OCC(O)CC#N | 2.27 ± 0.03 | -1.28 ± 0.03 |
| CC(O)(O)[C@H]1O[C@@H]1CC#N | 3.47 ± 0.03 | -0.13 ± 0.03 |

* * *

# C#CC1CO1.CC(=O)O

| product | barrier (eV) | reaction energy (eV) |
|---|---|---|
| C=C(OC(C)=O)C1CO1 | 1.31 ± 0.02 | -1.23 ± 0.02 |
| CC(=O)O/C=C/C1CO1 | 1.36 ± 0.02 | -1.22 ± 0.02 |
| CC(O)(O)C=C=C1CO1 | 2.06 ± 0.02 | 0.40 ± 0.02 |
| CC1(O)C=C=COCO1 | 2.78 ± 0.02 | -0.17 ± 0.02 |

* * *

# CC(=O)C1CO1.CC(=O)O

| product | barrier (eV) | reaction energy (eV) |
|---|---|---|
| CC(=O)O[C@](C)(O)[C@H]1CO1 | 0.40 ± 0.02 | -0.38 ± 0.02 |
| CC(=O)O[C@](C)(O)[C@@H]1CO1 | 0.44 ± 0.02 | -0.33 ± 0.02 |
| C=C(O)O[C@](C)(O)[C@@H]1CO1 | 1.72 ± 0.02 | 0.77 ± 0.02 |
| C=C(OC(C)(O)O)C1CO1 | 1.74 ± 0.02 | 0.69 ± 0.02 |
| CC(=O)COCOC(C)=O | 3.07 ± 0.02 | -0.83 ± 0.02 |
| C.CC(=O)OC(=O)C1CO1 | 3.26 ± 0.02 | 0.13 ± 0.02 |

* * *

# CC(=O)O.O=CC1CO1

| product | barrier (eV) | reaction energy (eV) |
|---|---|---|
| CC(=O)O[C@H](O)[C@H]1CO1 | 0.36 ± 0.02 | -0.54 ± 0.02 |

* * *

# CC(=O)O.FC1CO1

| product | barrier (eV) | reaction energy (eV) |
|---|---|---|
| CC(=O)OC(F)CO | 2.01 ± 0.02 | -1.22 ± 0.02 |
| CC(=O)OCOCF | 3.24 ± 0.03 | -0.99 ± 0.02 |
| CC(O)(O)C1(F)CO1 | 3.33 ± 0.02 | -0.07 ± 0.02 |